Computed reactions and their energies (electronic energies, gas phase; products apart; ±0.02 eV)

From FCC1(S)NS1
  FC/C(S)=[NH+]\[S-]   reaction energy -0.11 eV
  FCC(=S)NS   reaction energy -0.72 eV
  FC/C(S)=[NH+]/[S-]   reaction energy -0.28 eV
  FCC(=S)[NH2+][S-]   reaction energy +0.54 eV
  FCC1=NS1.S   reaction energy +1.20 eV

From C/N=C(/CN)N1CS1
  C=N/C(CN)=N\CS   reaction energy -0.66 eV
  C=N/C(CN)=N/CS   reaction energy -0.57 eV
  C=N/C(CN)=N/SC   reaction energy -0.59 eV

From CC/N=C(/OC)PCS
  CCNC1(OC)PCS1   reaction energy +0.34 eV
  C=[PH](S)/C(=N\CC)OC   reaction energy +1.06 eV
  C=S.CC/N=C(\P)OC   reaction energy +1.30 eV
  C.C=N/C(OC)=P/CS   reaction energy +1.22 eV
  C/C=N/C(=P)OC.CS   reaction energy +1.10 eV

From C[C@@H]1C[C@@H](O)C(=O)N1
  C[C@@H]1C[C@H]2O[C@@]2(O)N1   reaction energy +1.46 eV
  C[C@@H]1C[C@@H](O)C(O)=N1   reaction energy +0.58 eV
  CC(CC=O)N[C]O   reaction energy +2.25 eV
  CC1C=CC(=O)N1.O   reaction energy +0.47 eV
  C=CCC(O)C(=N)O   reaction energy +1.11 eV
  C=CCC(O)C(N)=O   reaction energy +0.55 eV
  CC(=N)CC(O)C=O   reaction energy +1.13 eV
  C[C@H]1NC(=O)C[C@@H]1O   reaction energy +0.01 eV

From C=CCC#CN(C)CPS
  C=CC/C=C1/SPCN1C   reaction energy -1.47 eV
  C=CC/C=C1/N(C)CP1S   reaction energy -1.18 eV
  C=C/C=C\[C]N(C)CPS   reaction energy +0.28 eV
  C#C.C=C=CN(C)CPS   reaction energy +1.62 eV
  CN(CPS)C1=CCC=C1   reaction energy -1.69 eV

From N[C@@H](O)[C@H](O)F
  N.O=CC(O)F   reaction energy +0.75 eV
  N=CC(O)F.O   reaction energy +0.73 eV
  F.NC(O)C=O   reaction energy +0.59 eV
  F.N[C@H]1O[C@H]1O   reaction energy +1.31 eV
  F.N/C(O)=C/O   reaction energy +0.91 eV